Calculated reactions and barriers (gas phase, electronic energies; products apart; closed-shell steps only)

CC1=[N:1][NH2+:2]C([O-])=C1>>Cc1cc(=O)[nH:2][nH:1]1
broken N2–H3; formed N1–H3
Ea = 34.5 ± 0.5 kcal/mol; energy change -18.9 ± 0.5 kcal/mol

CC1=N[NH2+:2]C([O-])=[CH:1]1>>CC1=N[NH:2]C(=O)[CH2:1]1
broken N2–H3; formed C1–H3
Ea = 41.3 ± 0.5 kcal/mol; energy change -24.2 ± 0.5 kcal/mol

CC1=N[NH2+:2]C([O-:1])=C1>>Cc1cc([OH:1])[nH:2]n1
broken N2–H3; formed O1–H3
Ea = 41.4 ± 0.5 kcal/mol; energy change -20.9 ± 0.5 kcal/mol

CC1=[N:2][NH2+:3][C:1]([O-])=C1>>CC1=C[C:1](=O)[N:2]1[NH2:3]
broken C1–N3; formed C1–N2
Ea = 63.9 ± 0.5 kcal/mol; energy change 17.7 ± 0.5 kcal/mol

[O-]C1=[CH:2]C([CH3:1])=N[NH2+]1>>O=C1[NH2+][N-]C(=[CH2:1])[CH2:2]1
broken C1–H3; formed C2–H3
Ea = 81.9 ± 0.5 kcal/mol; energy change 38.0 ± 0.5 kcal/mol


C[CH:1]1NS[S:2]1>>C/[CH:1]=[NH+]/S[S-:2]
broken C1–S2
Ea = 21.8 ± 0.4 kcal/mol; energy change -2.1 ± 0.3 kcal/mol

C[CH:1]1NS[S:2]1>>C/[CH:1]=[NH+]\S[S-:2]
broken C1–S2
Ea = 25.5 ± 2.0 kcal/mol; energy change 2.3 ± 0.4 kcal/mol

CC1N[S:1][S:2]1>>CC([NH+]=[S:1])[S-:2]
broken S1–S2
Ea = 27.7 ± 2.0 kcal/mol; energy change 18.4 ± 2.0 kcal/mol


C/C=C\[CH2:1][S:2][S:3]C>>C/C=C\[CH:1]=[S:2].C[SH:3]
broken C1–H4, S2–S3; formed S3–H4
Ea = 67.5 ± 0.5 kcal/mol; energy change 23.8 ± 0.5 kcal/mol

C/C=C\C[S:1][S:2][CH3:3]>>C/C=C\C[SH:1].[S:2]=[CH2:3]
broken S1–S2, C3–H4; formed S1–H4
Ea = 71.9 ± 0.5 kcal/mol; energy change 33.3 ± 0.5 kcal/mol


CN[C@@:1]([C@H]1N[C@H]1O)([NH2:2])[N:3]=O>>CN[C:1]([C@H]1N[C@H]1O)=[NH:2].O=[NH:3]
broken C1–N3, N2–H4; formed N3–H4
Ea = 45.9 ± 2.2 kcal/mol; energy change 14.8 ± 2.1 kcal/mol

CN[C@@](N)(N=O)[C@H]1[NH:1][C@H:2]1[OH:3]>>CN[C@@](N)(N=O)[C@@H]([NH2:1])[CH:2]=[O:3]
broken N1–C2, O3–H4; formed N1–H4
Ea = 46.4 ± 0.7 kcal/mol; energy change -14.8 ± 0.7 kcal/mol

C[NH:1][C@:2](N)([C@H]1N[C@H]1O)[N:3]=O>>C/[N:1]=[C:2](/N)[C@H]1N[C@H]1O.O=[NH:3]
broken N1–H4, C2–N3; formed N3–H4
Ea = 48.6 ± 2.2 kcal/mol; energy change 20.2 ± 2.1 kcal/mol

CN[C@@](N)(N=O)[C@H]1[NH:1][C@H:2]1[OH:3]>>CN[C@@](N)(N=O)[C@H]1[N:1]=[CH:2]1.[OH2:3]
broken N1–H4, C2–O3; formed O3–H4
Ea = 72.6 ± 0.7 kcal/mol; energy change 26.7 ± 0.7 kcal/mol

CN[C@@]([NH2:1])([N:2]=[O:3])[C@H:4]1N[C@H]1O>>CN[C@@]1([NH2:1])[N:2]([OH:3])[C@:4]12N[C@H]2O
broken N1–H5, C4–H6; formed N1–H6, N2–C4, O3–H5
Ea = 76.3 ± 0.8 kcal/mol; energy change 15.6 ± 0.7 kcal/mol


CP1CNC2=[C:1](N=O)[C:2]21[SiH3]>>CP1CNC([C:1]#[N+][O-])=[C:2]1[SiH3]
broken C1–C2
Ea = 5.9 ± 0.7 kcal/mol; energy change -54.6 ± 0.7 kcal/mol


C[C@@]1(C(=[CH2:1])[SH:2])C[C@H](N)C1>>C[C@@]1(C([CH3:1])=[S:2])C[C@H](N)C1
broken S2–H3; formed C1–H3
Ea = 55.1 ± 0.6 kcal/mol; energy change -4.3 ± 0.6 kcal/mol

C[C@@]1([C:2](S)=[CH2:1])C[C@H]([NH2:3])C1>>C[C@@]12C[C@@H](C1)[NH:3][C@:2]2(S)[CH3:1]
broken N3–H4; formed C1–H4, C2–N3
Ea = 62.5 ± 0.6 kcal/mol; energy change -4.2 ± 0.6 kcal/mol

C=C(S)[C@:1]1(C)[CH2:2][C@H:3](N)[CH2:4]1>>C=C(S)[C:1](C)=[CH2:4].N[CH:3]=[CH2:2]
broken C1–C2, C3–C4
Ea = 66.9 ± 2.1 kcal/mol; energy change 16.9 ± 0.6 kcal/mol

C=C(S)[C@]1(C)C[C@H:1]([NH2:2])[CH2:3]1>>C=C(S)C1(C)C[CH:1]=[CH:3]1.[NH3:2]
broken C1–N2, C3–H4; formed N2–H4
Ea = 70.2 ± 0.6 kcal/mol; energy change 21.2 ± 0.6 kcal/mol

C=C(S)[C@@]1(C)C[C@@H:2]([NH2:3])[CH2:1]1>>C=C(S)C(C)(C[CH:2]=[NH:3])[CH3:1]
broken C1–C2, N3–H4; formed C1–H4
Ea = 89.9 ± 0.6 kcal/mol; energy change -4.3 ± 0.6 kcal/mol


CC1CO[P:1]([CH2:2]O)[NH:3]1>>CC(CO/[P:1]=[CH:2]\O)[NH2:3]
broken P1–N3, C2–H4; formed N3–H4
Ea = 63.9 ± 0.6 kcal/mol; energy change 23.0 ± 0.6 kcal/mol

CC1C[O:1][P:2]([CH2:3]O)N1>>CC(C[OH:1])N/[P:2]=[CH:3]\O
broken O1–P2, C3–H4; formed O1–H4
Ea = 69.6 ± 0.6 kcal/mol; energy change 26.8 ± 0.6 kcal/mol

CC1C[O:1][P:2](CO)[NH:3]1>>CC(C[OH:1])/[N:3]=[P:2]/CO
broken O1–P2, N3–H4; formed O1–H4
Ea = 72.1 ± 0.6 kcal/mol; energy change 30.9 ± 0.6 kcal/mol

OCP1OC[CH:2]([CH3:1])[NH:3]1>>OCP(OC[CH:2]=[CH2:1])[NH2:3]
broken C1–H4, C2–N3; formed N3–H4
Ea = 76.9 ± 0.6 kcal/mol; energy change 10.7 ± 0.6 kcal/mol

CC1CO[P:1]([CH2:2][OH:3])N1>>CC1CO[PH:1]N1.[CH2:2]=[O:3]
broken P1–C2, O3–H4; formed P1–H4
Ea = 83.2 ± 0.6 kcal/mol; energy change 26.7 ± 0.6 kcal/mol

C[CH:1]1[CH2:2]OP(CO)[NH:3]1>>C/[CH:1]=[N:3]\P(CO)O[CH3:2]
broken C1–C2, N3–H4; formed C2–H4
Ea = 111.7 ± 0.6 kcal/mol; energy change 19.3 ± 0.6 kcal/mol


CC1=C(N)[CH2:1][CH2:2][NH:3]C1C>>C/C(=C(\N)[CH:1]=[CH2:2])C(C)[NH2:3]
broken C1–H4, C2–N3; formed N3–H4
Ea = 65.3 ± 0.7 kcal/mol; energy change 13.8 ± 0.6 kcal/mol

CC1[C:1](C)=C(N)[CH2:2][CH2:3][NH:4]1>>C[C@@H]([C@@H:1](C)C(N)=[CH2:2])[N:4]=[CH2:3]
broken C2–C3, N4–H5; formed C1–H5
Ea = 79.5 ± 0.6 kcal/mol; energy change 16.0 ± 0.6 kcal/mol

C[C:1]1=[C:2](N)CCNC1[CH3:3]>>C[C@:1]12[C@H](NCC[C@@H:2]1N)[CH2:3]2
broken C3–H4; formed C1–C3, C2–H4
Ea = 87.1 ± 0.6 kcal/mol; energy change 17.0 ± 0.7 kcal/mol

CC1=C(N)[CH2:1][CH2:2][NH:3]C1C>>C/C(=C(\N)[CH3:1])C(C)[N:3]=[CH2:2]
broken C1–C2, N3–H4; formed C1–H4
Ea = 109.5 ± 0.6 kcal/mol; energy change 17.4 ± 0.6 kcal/mol


C=CN[CH:1]1[CH2:2][O:3][C:4]1(C)C>>C=CN[CH:1]=[C:4](C)C.[CH2:2]=[O:3]
broken C1–C2, O3–C4
Ea = 62.4 ± 0.6 kcal/mol; energy change 12.9 ± 0.7 kcal/mol

CC1(C)OCC1[NH:2]C=[CH2:1]>>CC1(C)OCC1/[N:2]=C/[CH3:1]
broken N2–H3; formed C1–H3
Ea = 65.4 ± 0.6 kcal/mol; energy change -4.0 ± 0.6 kcal/mol

C=CN[CH:1]1[CH2:2][O:3][C:4]1(C)C>>C=CN[CH:1]=[CH2:2].C[C:4](C)=[O:3]
broken C1–C4, C2–O3
Ea = 68.6 ± 0.6 kcal/mol; energy change 1.3 ± 0.6 kcal/mol

C=C[NH:1][CH:2]1CO[C:3]1(C)C>>C=C/[N:1]=[CH:2]/CO[CH:3](C)C
broken N1–H4, C2–C3; formed C3–H4
Ea = 90.5 ± 0.6 kcal/mol; energy change 0.4 ± 0.6 kcal/mol


NOC(S)(CCl)N1[NH:1][S:2]1>>NOC(S)(CCl)[N+](=[NH:1])[S-:2]
broken N1–S2
Ea = 28.3 ± 2.1 kcal/mol; energy change -15.5 ± 0.6 kcal/mol

N[O:1][C:2](CCl)(N1NS1)[SH:3]>>ClC[C:2](N1NS1)=[S:3].N[OH:1]
broken O1–C2, S3–H4; formed O1–H4
Ea = 42.5 ± 0.6 kcal/mol; energy change 13.5 ± 0.6 kcal/mol

NO[C:1](CCl)([SH:2])[N:3]1NS1>>N1S[NH:3]1.NO[C:1](CCl)=[S:2]
broken C1–N3, S2–H4; formed N3–H4
Ea = 59.9 ± 0.6 kcal/mol; energy change 8.2 ± 0.6 kcal/mol


CC[C@]1([SH:1])O[C@H](P)C[C:2]1=[S:3]>>CC[C@]12O[C@H](P)C[C@@:2]1([SH:3])[S:1]2
broken S1–H4; formed S1–C2, S3–H4
Ea = 32.0 ± 0.7 kcal/mol; energy change -1.2 ± 0.7 kcal/mol

CC[C@@:1]1([SH:2])C(=S)C[C@@H](P)[O:3]1>>CC[C:1](C(=S)CC(P)[OH:3])=[S:2]
broken C1–O3, S2–H4; formed O3–H4
Ea = 38.8 ± 0.7 kcal/mol; energy change 11.0 ± 0.7 kcal/mol

P[C@@H]1CC(=[S:4])[C@:3](S)([CH2:2][CH3:1])O1>>PC1CC([SH:4])=[C:3](S)O1.[CH2:1]=[CH2:2]
broken C1–H5, C2–C3; formed S4–H5
Ea = 52.5 ± 0.7 kcal/mol; energy change 32.1 ± 0.7 kcal/mol

CC[C@]1(S)O[C@H:1]([PH2:2])[CH2:3]C1=[S:4]>>CCC(S)(O[CH:1]=[PH:2])C(=[CH2:3])[SH:4]
broken C1–C3, P2–H5; formed S4–H5
Ea = 53.3 ± 0.8 kcal/mol; energy change 21.3 ± 0.7 kcal/mol

CC[C@@]1(S)C(=S)C[C@@H:2]([PH2:3])[O:1]1>>CCC(S)(C(=S)C[CH:2]=[PH:3])[OH:1]
broken O1–C2, P3–H4; formed O1–H4
Ea = 53.9 ± 0.7 kcal/mol; energy change 13.7 ± 0.7 kcal/mol


O=[C:1]=N[CH2:2][O:3]/N=[CH:4]\CO>>O=[C:1](N=[CH2:2])[CH:4](CO)N=[O:3]
broken C2–O3; formed C1–C4
Ea = 51.0 ± 0.6 kcal/mol; energy change 25.6 ± 0.6 kcal/mol

O=[C:1]=N[CH2:2][O:3]/N=C\CO>>O=[C:1](N=[CH2:2])[O:3]/N=C\CO
broken C2–O3; formed C1–O3
Ea = 53.0 ± 0.6 kcal/mol; energy change 8.8 ± 0.6 kcal/mol

O=[C:1]=[N:2]CO/[N:3]=[CH:4]\CO>>O=[C:1]1[N:2]2CO[N:3]1[CH:4]2CO
formed C1–N3, N2–C4
Ea = 63.1 ± 0.6 kcal/mol; energy change 40.3 ± 0.7 kcal/mol

O=[C:1]=[N:2]CO/[N:3]=C\[CH2:4]O>>O=[C:1]1[NH:2]CO[N:3]1/C=[CH:4]/O
broken C4–H5; formed C1–N3, N2–H5
Ea = 71.0 ± 0.6 kcal/mol; energy change 0.7 ± 0.6 kcal/mol

O=C=NCO/[N:1]=[CH:2]\C[OH:3]>>O=C=NCO[NH:1][CH:2]1C[O:3]1
broken O3–H4; formed N1–H4, C2–O3
Ea = 85.5 ± 0.6 kcal/mol; energy change 21.2 ± 0.6 kcal/mol